Isomers by computed energy, eV (electronic energies, gas phase; best shapes found; machine-learned potential, ±0.03 eV)

| isomer | energy |
|---|---|
| C=C(C)C(Br)CCCC#N | 0.00 |
| C=CCC(Br)CCCC#N | 0.10 |
| N#CCCCC(Br)C1CC1 | 0.32 |
| Br[C@@H](C1CC1)[C@H]1CC[C]N1 | 2.07 |

| isomer | energy |
|---|---|
| O=C(OO)[C@@H]1C[C@@H](F)CO1 | 0.00 |
| O=CC(F)C/C=C(\O)OO | 1.08 |
| OO/C(O)=C1/CC(F)CO1 | 1.09 |

| isomer | energy |
|---|---|
| CC1CCSC(=O)C1 | 0.00 |
| O[C@]12C[C@H](CCS1)C2 | 1.06 |
| O=C1CC(CCS)C1 | 1.19 |
| C=CCCSC(=C)O | 1.64 |
| OC1=CC(CCS)C1 | 1.85 |

| isomer | energy |
|---|---|
| CC1=CC(Br)CCN1 | 0.00 |
| CC#CC(Br)CCN | 1.57 |
| CC(Br)=C=CCCN | 1.66 |
| C[C@@H]1[C-]2[Br+][C@@H]2C[C@@H]1N | 3.26 |

| isomer | energy |
|---|---|
| C=C(CN=O)/N=C(/O)C#N | 0.00 |
| C=C=NC(O)(C#N)ON=C | 0.32 |
| C=NOC(O)=C=NCC#N | 0.84 |

| isomer | energy |
|---|---|
| C/C=C/C(=N)C=C=O | 0.00 |
| C/C=C/C(N)=C=C=O | 0.28 |
| CCC1C(=N)C1=C=O | 1.29 |
| C/C=C/C(=N)C#CO | 1.39 |
| C=CC1C(=N)/C1=C\O | 1.81 |

| isomer | energy |
|---|---|
| CCC(C)/C(C)=C/S | 0.00 |
| CCC(C)/C(C)=C\S | 0.06 |
| CC[C@@H](C)[C@H](C)C=S | 0.10 |
| CCC(C)CCC=S | 0.12 |
| CC1[CH-][SH+]CCC1C | 1.82 |

| isomer | energy |
|---|---|
| COC(=O)CCC(Br)C=O | 0.00 |
| COC(=O)CC/C(Br)=C\O | 0.42 |
| COC1(O)CCC(Br)=CO1 | 0.60 |
| COC1=CC[C@@H](Br)[C@@H](O)O1 | 0.75 |

| isomer | energy |
|---|---|
| O=C1O[C@@H]2CC(O)(O)S[C@H]12 | 0.00 |
| O=C(O)C[C@@H](O)[C@@H]1SC1=O | 0.03 |
| O=C(O)C[C@@H](O)[C@H]1SC1=O | 0.13 |
| O=C=C1SC(O)(O)CC1O | 0.72 |
| O=C=CSC(O)(O)CC=O | 0.93 |
| O=CCC(O)(O)SC#CO | 2.28 |

| isomer | energy |
|---|---|
| C=C[C@@]1(C)ON[C@H]1C | 0.00 |
| C=CC(C)(C=C)ON | 0.08 |
| C[C@@]1(ON)[C@@H]2CC[C@@H]21 | 0.46 |